Easiest reactions found, calculated (gas phase, no zero-point energy; products apart; closed-shell steps only)

From CC1=C(C)C[SiH2]CC1

| product | barrier (kcal/mol) | reaction energy (kcal/mol) |
|---|---|---|
| C=C/C(C)=C(/C)C[SiH3] | 75.7 ± 0.6 | 23.0 ± 0.6 |
| C=[SiH]CC(C)C(=C)C | 83.9 ± 0.6 | 38.4 ± 0.6 |
| CC1=C(C)C[SiH](C)C1 | 105.9 ± 2.2 | -11.4 ± 0.6 |

From F[C@@]12NC=C=C[C@@H]1[BH2-][NH2+]2

| product | barrier (kcal/mol) | reaction energy (kcal/mol) |
|---|---|---|
| BNC1(F)C=CC=CN1 | 49.1 ± 0.6 | -72.3 ± 0.6 |

From CC(=O)SC1(N)C=CO1

| product | barrier (kcal/mol) | reaction energy (kcal/mol) |
|---|---|---|
| CC(=O)S/C(N)=C\C=O | 7.5 ± 0.6 | -28.8 ± 0.6 |
| CC(O)=S.N=C1C=CO1 | 26.4 ± 0.6 | 18.1 ± 0.6 |
| CC(=S)OC1C=C(N)O1 | 39.0 ± 0.6 | 3.9 ± 0.7 |